Loss of methylamine: 10 computed examples (gas phase, electronic energies; products apart; closed-shell steps only; from a machine-learned potential)

barrier, reaction energy in kJ/mol
- CNC(C)CN(C)N → C/C=C/N(C)N.CN: 298 ± 2, 64 ± 2
- CNOCC(C)(OC)C(C)C → CN.COC(C)(C=O)C(C)C: 294 ± 3, -112 ± 3
- CNC1(C)CO[SiH2]C1=N → C=C1CO[SiH2]C1=N.CN: 290 ± 3, 88 ± 3
- CC#CC(C)(C)NC → C=C(C)C#CC.CN: 298 ± 2, 73 ± 2
- CC(SCN)[SiH](C)C → CC(=S)[SiH](C)C.CN: 237 ± 2, 92 ± 2
- CNC(C)CN(C)N → C=CCN(C)N.CN: 286 ± 2, 88 ± 2
- C=C(CCCN)N(C)O → C=CC(=C)N(C)O.CN: 355 ± 9, 97 ± 3
- CNC1(O)NCN1 → CN.O=C1NCN1: 138 ± 2, -16 ± 2
- CN[C@@]1(CF)N[C@]1(C)N → CC1(N)N=C1CF.CN: 223 ± 3, 117 ± 3
- CN[C@@H](C)OC(=O)C[C@@H](C)Cl → C=COC(=O)CC(C)Cl.CN: 331 ± 3, 121 ± 3